Calculated reaction energies (gas phase, electronic energies; products apart; closed-shell steps only; from a machine-learned potential, ±0.7 kcal/mol)

{
 "reactant": "O=C(O)CSC(=O)CF",
 "reactions_kcal_mol": [
  {
   "product": "O=C(CF)SC=C(O)O",
   "reaction_energy": 20
  },
  {
   "product": "O=C(CF)OC(=O)CS",
   "reaction_energy": 11
  },
  {
   "product": "O=C1CSC(O)(CF)O1",
   "reaction_energy": 5
  },
  {
   "product": "OC1(O)CS/C(=C\\F)O1",
   "reaction_energy": 25
  },
  {
   "product": "O=C(O)CS/C(O)=C\\F",
   "reaction_energy": 18,
   "type": "[1,3] hydrogen shift"
  },
  {
   "product": "CSC(=O)CF.O=C=O",
   "reaction_energy": -8,
   "type": "loss of carbon dioxide"
  }
 ]
}


{
 "reactant": "C=CCSC(=O)Cc1ccc(N)cc1",
 "reactions_kcal_mol": [
  {
   "product": "C=CCOC(=S)Cc1ccc(N)cc1",
   "reaction_energy": 14,
   "type": "[3,3] sigmatropic shift"
  }
 ]
}


{
 "reactant": "CN(C)CC(=O)SCCO",
 "reactions_kcal_mol": [
  {
   "product": "C=CO.CN(C)CC(O)=S",
   "reaction_energy": 23
  },
  {
   "product": "CN(C)CSCCO.[C-]#[O+]",
   "reaction_energy": 15,
   "type": "loss of carbon monoxide"
  },
  {
   "product": "CN(C)CC(=S)OCCO",
   "reaction_energy": 14,
   "type": "[1,3] shift of a group"
  },
  {
   "product": "CN(C)/C=C(/O)SCCO",
   "reaction_energy": 20,
   "type": "[1,3] hydrogen shift"
  },
  {
   "product": "CN(C)C.O=C1OCCS1",
   "reaction_energy": 1
  },
  {
   "product": "C=S.CN(C)CC(=O)CO",
   "reaction_energy": 33
  },
  {
   "product": "C=O.CSC(=O)CN(C)C",
   "reaction_energy": 19,
   "type": "loss of formaldehyde"
  },
  {
   "product": "CN(C)CC=O.OCC=S",
   "reaction_energy": 34
  }
 ]
}


{
 "reactant": "C#CCSC(=O)Cc1ccc(Cl)cc1",
 "reactions_kcal_mol": [
  {
   "product": "C=C=COC(=S)Cc1ccc(Cl)cc1",
   "reaction_energy": 14,
   "type": "[3,3] sigmatropic shift"
  },
  {
   "product": "C#CCS/C(O)=C/c1ccc(Cl)cc1",
   "reaction_energy": 14,
   "type": "[1,3] hydrogen shift"
  }
 ]
}


{
 "reactant": "CP(C)CSC(=O)CC1CO1",
 "reactions_kcal_mol": [
  {
   "product": "CP(C)CSC(=O)CCC=O",
   "reaction_energy": -23
  },
  {
   "product": "CC(=O)CC(=O)SCP(C)C",
   "reaction_energy": -27
  }
 ]
}


{
 "reactant": "C[Si](C)(C)CSC(=O)CC1CC1",
 "reactions_kcal_mol": [
  {
   "product": "C[Si](C)(C)CS.O=C=CC1CC1",
   "reaction_energy": 37
  },
  {
   "product": "C[Si](C)(C)CS/C(O)=C\\C1CC1",
   "reaction_energy": 20,
   "type": "[1,3] hydrogen shift"
  },
  {
   "product": "C[Si](C)(C)CS/C(O)=C/C1CC1",
   "reaction_energy": 19,
   "type": "[1,3] hydrogen shift"
  },
  {
   "product": "CC[Si](C)(C)SC(=O)CC1CC1",
   "reaction_energy": -13
  },
  {
   "product": "C=CCCC(=O)SC[Si](C)(C)C",
   "reaction_energy": -6
  },
  {
   "product": "C1=CC1.C=C(O)SC[Si](C)(C)C",
   "reaction_energy": 72
  },
  {
   "product": "C=C1CC1.C[Si](C)(C)CSC=O",
   "reaction_energy": 41
  },
  {
   "product": "C[Si](C)(C)C=S.O=CCC1CC1",
   "reaction_energy": 40
  }
 ]
}